Easiest reactions found, calculated (gas phase, no zero-point energy; relative to separate molecules; from a machine-learned potential, ±3 kJ/mol)

reactant: BNC(=C)C.Brc1ccoc1
product: BN[C@]1(C)C[C@@H]2O[C@H]1C=C2Br
barrier: 108 kJ/mol
reaction energy: -50 kJ/mol

reactant: BNC(=C)C.Brc1ccoc1
product: BN[C@]1(C)C[C@H]2C=C(Br)[C@@H]1O2
barrier: 111 kJ/mol
reaction energy: -49 kJ/mol

reactant: BNC(=C)C.Brc1ccoc1
product: C=C(C)NBC1COC=C1Br
barrier: 135 kJ/mol
reaction energy: -62 kJ/mol

reactant: BNC(=C)C.Brc1ccoc1
product: C=C(C)NBC1OCC=C1Br
barrier: 158 kJ/mol
reaction energy: -58 kJ/mol

reactant: BNC(=C)C.Brc1ccoc1
product: BN=C(C)C[C@H]1OC=C[C@@H]1Br
barrier: 174 kJ/mol
reaction energy: -37 kJ/mol

reactant: BNC(=C)C.Brc1ccoc1
product: BN=C(C)CC1CC(Br)=CO1
barrier: 180 kJ/mol
reaction energy: -18 kJ/mol

reactant: BNC(=C)C.Brc1ccoc1
product: BNC(=C)CC1COC=C1Br
barrier: 188 kJ/mol
reaction energy: -26 kJ/mol

reactant: BNC(=C)C.Brc1ccoc1
product: BN/C(C)=C/C1C=C(Br)CO1
barrier: 210 kJ/mol
reaction energy: -23 kJ/mol

reactant: BNC(=C)C.Brc1ccoc1
product: BN(C(=C)C)C1OCC=C1Br
barrier: 247 kJ/mol
reaction energy: -3 kJ/mol